Computed reactions and their energies (gas phase, no zero-point energy; products apart; machine-learned potential, ±0.6 kcal/mol)

From C=CC(F)OC(C)=N

| product | reaction energy (kcal/mol) |
|---|---|
| CC(=O)NC/C=C\F | -11.1 |
| CC(=O)NC/C=C/F | -10.4 |
| C=CC(F)NC(C)=O | -15.4 |
| CC1=N[C@H](C)[C@H](F)O1 | -20.5 |
| C=C1N[C@H](C)[C@H](F)O1 | -5.2 |
| C=CC(O)F.CC#N | +7.0 |
| C=C=CF.CC(N)=O | +24.5 |
| C=CC=O.CC(=N)F | +10.9 |
| C=C1NCCC(F)O1 | -2.8 |
| C=C=COC(C)=N.F | +32.0 |